Loss of ammonia, calculated (gas phase, electronic energies; products apart; closed-shell steps only; ±0.6 kcal/mol)

(barrier, reaction energy; kcal/mol)
- C#C/C(F)=C/C(C)(N)O → C#C/C(F)=C/C(C)=O.N: 44.8, 5.6
- C=C(S)C(C)(C)/C=N/N → C=C(S)C(C)(C)C#N.N: 60.5, -19.6
- CC[C@](O)(F)[C@H](C)ON → CCC(O)(F)C(C)=O.N: 70.9, -35.6
- C=NCC(C)(C)CC(C)N → C=CCC(C)(C)CN=C.N: 73.4, 15.4
- C=C1CCC/C1=C\NN → C=C1CCC=C1C=N.N: 74.9, -12.3
- C[C@H]1CC[C@@]1(N)F → CC1CC=C1F.N: 81.2, 29.2